Easiest reactions found, calculated (electronic energies, gas phase; relative to the pair in contact; products in contact; machine-learned potential, ±0.6 kcal/mol)

From C=[O+]C.N#CC1CO1
* C[O+]1COCC1C#N, barrier 22 kcal/mol; reaction energy -19 kcal/mol
* C=O.C[O+]1CC1C#N, barrier 22 kcal/mol; reaction energy 8 kcal/mol  (substitution at carbon)